[R]c1ccco1 with methanethiol (addition): calculated barriers against R (electronic energies, gas phase; relative to separate molecules; lowest routes found)

R = carboxymethyl: CS.O=C(O)Cc1ccco1 → CS[C@H]1C=CO[C@@H]1CC(=O)O

| R | barrier (kcal/mol) | reaction energy (kcal/mol) |
|---|---|---|
| silyl | 45.2 ± 0.6 | -0.6 ± 0.6 |
| hydroxymethyl | 45.8 ± 0.7 | -5.9 ± 0.6 |
| difluoromethyl | 46.2 ± 0.8 | -8.1 ± 0.7 |
| dimethylphosphino | 48.3 ± 2.1 | -3.8 ± 0.7 |
| 4-fluorophenyl | 50.0 ± 1.0 | -2.2 ± 1.0 |
| carboxymethyl | 50.1 ± 2.1 | -6.8 ± 0.8 |
| dihydroxyboryl | 51.5 ± 0.7 | 1.2 ± 0.7 |